Isomers, calculated energies in kJ/mol (gas phase, no zero-point energy; best shapes found; from a machine-learned potential, ±3 kJ/mol)

| isomer | energy |
|---|---|
| NC1=CCC(F)(Cl)C1=S | 0 |
| NC1=C(S)C(F)(Cl)C=C1 | 29 |
| C=CC(=[NH2+])/C([S-])=C(/F)Cl | 156 |
| N=C1[C@H]2C[C@@](F)(Cl)[C@@]12S | 195 |
| NC12[C-]3[S+]1C2CC3(F)Cl | 245 |